Isomers, calculated energies in kcal/mol (electronic energies, gas phase; best shapes found; ±0.6 kcal/mol)

isomer,energy
C=C(C)C(=O)C(C)NC,0.0
CC1C(=O)C(C)(C)N1C,3.8
CNC1CC(C)(C)C1=O,3.9
C/[NH+]=C(\C)C([O-])=C(C)C,16.6
CNC(C)C(O)=C1CC1,29.6
C=[NH+]C(C)C([O-])=C(C)C,43.1

isomer,energy
CC(CN)/C(CN)=N/S,0.0
CC(CN)/C(CN)=[NH+]/[S-],0.1
C/C(CN)=C(\CN)NS,7.3
C/C(CN)=C(/CN)NS,9.3
C[C@H]1CN[C@]1(CN)NS,14.5

isomer,energy
CC[C@@H](OC)[C@H](C)C(C)=O,0.0
CC[C@@H](C)[C@H](OC)C(C)=O,1.3
CO[C@H]1[C@H](C)[C@H](C)O[C@@H]1C,2.7

isomer,energy
CC1=C(PCl)CN=CC1,0.0
C[C@]12C[C@H]1N=C[C@H]2PCl,10.4
C[C@]12C[C@H]1NC/C2=P\Cl,13.2
CC1=CCN2CC12PCl,19.2
C=C1CCN2CC12PCl,22.3
CC1=C(PCl)CN[C]C1,34.5